Lowest calculated barriers found (electronic energies, gas phase; reactants and products apart; closed-shell steps only)

**CC1=C(CP)C1C**
- CC/C(C)=C1/CP1: reaction energy -98 ± 2 kJ/mol, Ea = 251 ± 2 kJ/mol
- C=C1C(=C)C1C.P: reaction energy +104 ± 2 kJ/mol, Ea = 252 ± 2 kJ/mol
- C.CC1=CC/1=C\P: reaction energy +99 ± 2 kJ/mol, Ea = 368 ± 2 kJ/mol
- C.C=C1C=C1CP: reaction energy +110 ± 2 kJ/mol, Ea = 384 ± 2 kJ/mol

* * *

**CC=C=C(C)Br.O/C=C1/[C]O1**
- CC(Br)=C=CCC1O/C1=C\O: reaction energy -266 ± 3 kJ/mol, Ea = 76 ± 3 kJ/mol
- CC/C(O/C=C1/[C]O1)=C(/C)Br: reaction energy -113 ± 3 kJ/mol, Ea = 204 ± 3 kJ/mol

* * *

**C=CC12CNCN1CP2C**
- C=PCN1CNC/C1=C/C: reaction energy +31 ± 3 kJ/mol, Ea = 161 ± 3 kJ/mol
- C=C/C(CNCN=C)=P\C: reaction energy +63 ± 3 kJ/mol, Ea = 213 ± 9 kJ/mol

* * *

**C1=CCC=CC1.NC1C/C1=N/O**
- N[C@@H]1C/C1=N/O[C@H]1CC=CCC1: reaction energy -73 ± 4 kJ/mol, Ea = 239 ± 4 kJ/mol
- O/N=C1/C[C@@H]1N[C@@H]1CC=CCC1: reaction energy -75 ± 4 kJ/mol, Ea = 261 ± 4 kJ/mol

* * *

**CS[C@@]1(N)[C@@H](C)CC[C@@]1(C)Br**
- CSC1=C(C)CCC1(C)Br.N: reaction energy +26 ± 3 kJ/mol, Ea = 303 ± 3 kJ/mol
- CCCCC(C)(Br)C(=N)SC: reaction energy +28 ± 3 kJ/mol, Ea = 414 ± 3 kJ/mol

* * *

**CC1C(=O)SCN1C**
- CC(C=O)N(C)C=S: reaction energy +48 ± 2 kJ/mol, Ea = 294 ± 2 kJ/mol
- C=NCS/C(O)=C\C: reaction energy +118 ± 2 kJ/mol, Ea = 300 ± 2 kJ/mol
- C=CC(=O)SCNC: reaction energy +71 ± 2 kJ/mol, Ea = 300 ± 2 kJ/mol
- CC1=C(O)SCN1C: reaction energy +84 ± 2 kJ/mol, Ea = 328 ± 2 kJ/mol
- CC1C(O)=[S+][CH-]N1C: reaction energy +244 ± 2 kJ/mol, Ea = 371 ± 2 kJ/mol
- C[C@@H]1N2CS[C@]1(O)C2: reaction energy +135 ± 2 kJ/mol, Ea = 431 ± 2 kJ/mol